Loss of hydrogen fluoride, calculated (electronic energies, gas phase; reactants and products apart; closed-shell steps only; from a machine-learned potential, ±0.6 kcal/mol)

reaction energy in kcal/mol
CS.O/C=C/CF → C=CC=O.CS.F: 3
C=CC(N)(F)/C(Br)=C/C → C=CC(=N)/C(Br)=C/C.F: 11
C=C(C)N1C[C@@]2(CO2)[C@@]1(C)F → C=C(C)N1CC2(CO2)C1=C.F: 18
C[SiH2]C(C)(F)OC(N)N → C=C(OC(N)N)[SiH2]C.F: 15
CN/C(F)=C(\C)C(C)OC → CN=C=C(C)C(C)OC.F: 14
CC(/C=N/F)P(O)COO → CC(C#N)P(O)COO.F: -42
C=N[C@@]1(C)[C@H](CC)[C@@]1(F)S → C=N[C@]1(C)C(=S)[C@H]1CC.F: 17
CNOC(F)(CO)OC → CNO/C(=C\O)OC.F: 30
C=C1CNCCC1(Cl)/N=C\F → F.[C-]#[N+]C1(Cl)CCNCC1=C: 17
CC(C)(F)CC(=O)F → CC(C)=CC(=O)F.F: 13
CC1=C(S)CC1(C)F → C=C1CC(S)=C1C.F: 17
FC1(S)CCCCC1 → F.SC1=CCCCC1: 14
O/C=C/C(F)F → F.O=C/C=C\F: 12
CNC[C@@H](C)[C@H](C)[C@H](F)Br → CNCC(C)/C(C)=C/Br.F: 13
OC[C@@]1(F)C[C@H]1Br → F.O/C=C1\CC1Br: 18
CC(C)(F)CC(=O)F → CC1(F)CC(=O)C1.F: 30